Calculated reaction path (gas phase, no zero-point energy; ±0.06 eV)

C=C[C@H]1CC[C@H]1OC(F)(F)F → C=CC(CCC=O)C(F)(F)F

Reactant (Å):
C 0.15 1.49 -0.88
C 1.37 0.57 -1.16
C 0.87 -0.38 -0.04
C 0.10 0.85 0.51
C -0.03 -1.49 -0.47
C -0.29 -1.87 -1.72
O -1.23 0.67 1.02
C -1.30 0.39 2.32
F -0.88 1.40 3.09
F -0.56 -0.68 2.66
F -2.56 0.14 2.63
H -0.71 1.16 -1.45
H 0.27 2.56 -0.94
H 2.30 1.05 -0.88
H 1.47 0.17 -2.16
H 1.63 -0.77 0.64
H 0.69 1.40 1.24
H -0.52 -2.01 0.34
H 0.16 -1.39 -2.57
H -0.96 -2.69 -1.92

Transition state (Å), 3.84 eV above it:
C 0.49 1.29 -0.80
C 1.49 0.14 -1.02
C 1.19 -1.00 -0.09
C 0.47 1.71 0.63
C 0.12 -1.87 -0.26
C -0.76 -1.86 -1.32
O -0.57 2.13 1.20
C -1.72 0.81 1.95
F -2.44 1.43 2.84
F -0.97 -0.11 2.50
F -2.48 0.29 1.01
H -0.52 0.98 -1.08
H 0.75 2.15 -1.43
H 2.50 0.50 -0.84
H 1.44 -0.18 -2.06
H 1.82 -1.12 0.78
H 1.39 1.62 1.22
H -0.03 -2.61 0.51
H -0.65 -1.15 -2.13
H -1.57 -2.56 -1.37

Product (Å), at -0.43 eV:
C -0.00 2.01 -0.16
C 0.08 0.57 -0.68
C -0.10 -0.52 0.38
C 1.09 2.30 0.83
C 0.39 -1.88 -0.06
C 0.75 -2.21 -1.30
O 0.94 2.85 1.89
C -1.54 -0.64 0.83
F -1.98 0.47 1.43
F -1.69 -1.64 1.71
F -2.37 -0.89 -0.19
H -0.96 2.25 0.30
H 0.14 2.69 -1.00
H 1.07 0.43 -1.12
H -0.64 0.43 -1.48
H 0.45 -0.24 1.29
H 2.10 1.96 0.52
H 0.42 -2.63 0.72
H 0.73 -1.51 -2.12
H 1.08 -3.21 -1.52

Changing bonds at start, saddle and product (Å; atoms numbered as listed): C3–C4 1.55, 2.89, 3.09; O7–C8 1.34, 1.90, 4.41; C3–C8 3.30, 3.99, 1.52